Addition: 6 computed examples (electronic energies, gas phase; relative to separate molecules; closed-shell steps only; ±3 kJ/mol)

(reaction energy, barrier; kJ/mol)
C#CN(C)CC.OB1C=CCO1>>C=C(C1=CCOB1O)N(C)CC  -189  332
C=NNSCC.NC(O)S>>CCSNNCSC(N)O  -57  161
BrC#CC1CC1.OC1NCSN1>>Br/C=C(/OC1NCSN1)C1CC1  -146  181
ON1C=CN1.ON1CC=C1Cl>>ON1N=C[C@@H]1[C@@]1(Cl)CCN1O  -189  117
N#CC1NS1.N=CSCO>>N=CSCOC(=N)C1NS1  -40  223
CCN=C=CF.CP(Br)C=C=O>>CC/N=C(/CF)C(=C=O)P(C)Br  -173  130